Calculated reaction energies (electronic energies, gas phase; products apart; closed-shell steps only)

Reactant: C=CC(=O)/C(C)=N\S
Product: C=C/C(O)=C(\C)N=S
Reaction energy: 25 ± 9 kJ/mol

Reactant: C=CC(=O)/C(C)=N\S
Product: CC1=NSC(C)C1=O
Reaction energy: -124 ± 2 kJ/mol

Reactant: C=CC(=O)/C(C)=N\S
Product: CC1=[N+]([S-])C(C)C1=O
Reaction energy: -20 ± 2 kJ/mol

* * *

Reactant: O=C1N=CCCO1
Product: C=CN=C=O.C=O
Reaction energy: 113 ± 2 kJ/mol

Reactant: O=C1N=CCCO1
Product: O=C=NCCC=O
Reaction energy: -11 ± 2 kJ/mol

Reactant: O=C1N=CCCO1
Product: O=C=N/C=C\CO
Reaction energy: 32 ± 2 kJ/mol

Reactant: O=C1N=CCCO1
Product: O=CC/C=N\C=O
Reaction energy: 67 ± 2 kJ/mol

Reactant: O=C1N=CCCO1
Product: C=C/C=N\C(=O)O
Reaction energy: 5 ± 2 kJ/mol

Reactant: O=C1N=CCCO1
Product: OC1=NC=CCO1
Reaction energy: 22 ± 2 kJ/mol

Reactant: O=C1N=CCCO1
Product: [C-]#[N+]C(=O)OCC
Reaction energy: 72 ± 2 kJ/mol

* * *

Reactant: CN1CC(C)(C)C[SiH2]N1
Product: CN1CC(C)(C)C[SiH]1N
Reaction energy: -213 ± 3 kJ/mol

Reactant: CN1CC(C)(C)C[SiH2]N1
Product: C=NCC(C)(C)C[SiH2]N
Reaction energy: -66 ± 3 kJ/mol

Reactant: CN1CC(C)(C)C[SiH2]N1
Product: C/N=C/C(C)(C)C[SiH2]N
Reaction energy: -81 ± 3 kJ/mol

Reactant: CN1CC(C)(C)C[SiH2]N1
Product: CN(CC(C)(C)C)N=[SiH2]
Reaction energy: 167 ± 3 kJ/mol

Reactant: CN1CC(C)(C)C[SiH2]N1
Product: CC1(C)CNCN[SiH2]C1
Reaction energy: -98 ± 3 kJ/mol